Lowest calculated barriers found (gas phase, no zero-point energy; reactants and products apart; closed-shell steps only; ±0.6 kcal/mol)

Reactions of CON/C(C)=C(/C)Br

| product | barrier (kcal/mol) | reaction energy (kcal/mol) | kind |
|---|---|---|---|
| C=O.CC(=N)C(C)Br | 31.6 | -27.3 | loss of formaldehyde |

---

Reactions of CC1C2=CP21.CSC(=N)SC

| product | barrier (kcal/mol) | reaction energy (kcal/mol) | kind |
|---|---|---|---|
| C/C=[C-]\C=P\[S+](C)C(=N)SC | 2.6 | -22.3 |  |

---

Reactions of O=C1CSCN1C#CBr

| product | barrier (kcal/mol) | reaction energy (kcal/mol) | kind |
|---|---|---|---|
| BrC#COC1=NCSC1 | 68.7 | 22.9 | [1,3] shift of a group |
| O=C=CSCN=C=CBr | 70.5 | 12.8 |  |
| OC1=CSCN1C#CBr | 74.1 | 23.7 | [1,3] hydrogen shift |
| O=C=CSCNC#CBr | 83.0 | 30.6 |  |
| O=CCS/C=N/C#CBr | 87.1 | 22.0 |  |
| C=C(O)N(C#CBr)C=S | 96.7 | 26.1 |  |